Calculated reactions, lowest barriers found (gas phase, no zero-point energy; relative to separate molecules; products apart, ions in contact)

From FC1(P)C=CC1.SC/N=N\S
- F[C@]1(P)C[C@H](N(CS)N=S)C1: reaction energy -31.6 ± 0.8 kcal/mol, activation energy 32.1 ± 0.8 kcal/mol  (addition)
- F[C@]1(P)C[C@H](N(S)/N=C\S)C1: reaction energy -30.9 ± 0.8 kcal/mol, activation energy 39.9 ± 0.8 kcal/mol  (addition)

---

From C#CC(Br)(CC)C(CN)CN
- Br.C#C/C(=C\C)C(CN)CN: reaction energy 13.8 ± 0.8 kcal/mol, activation energy 46.3 ± 0.8 kcal/mol  (loss of hydrogen bromide)
- C=C=C(Br)CC.N/C=C\CN: reaction energy 15.2 ± 0.8 kcal/mol, activation energy 54.3 ± 0.8 kcal/mol
- C#C/C(CC)=C(\CN)C[NH3+].[Br-]: reaction energy -4.5 ± 0.8 kcal/mol, activation energy 56.5 ± 0.8 kcal/mol  (loss of bromide)
- C=C.C=C=C(Br)C(CN)CN: reaction energy 24.4 ± 0.8 kcal/mol, activation energy 58.9 ± 0.8 kcal/mol  (loss of ethylene)

---

From C=CBC(=C=COC)CC
- C=CB1C(CC)=C1COC: reaction energy -12.2 ± 0.8 kcal/mol, activation energy 54.0 ± 0.8 kcal/mol
- C#CC(BC=C)CC.C=O: reaction energy 17.4 ± 0.7 kcal/mol, activation energy 55.4 ± 0.7 kcal/mol  (loss of formaldehyde)
- C=C.C=CBC#CCOC: reaction energy 23.9 ± 0.7 kcal/mol, activation energy 57.6 ± 0.7 kcal/mol  (loss of ethylene)
- C#C/C(BC=C)=C\C.CO: reaction energy 14.4 ± 0.7 kcal/mol, activation energy 76.0 ± 0.7 kcal/mol  (loss of methanol)

---

From NCCN=S
- C=N.C=NS: reaction energy 9.7 ± 2.0 kcal/mol, activation energy 26.6 ± 2.0 kcal/mol
- C1CNSN1: reaction energy -18.9 ± 2.0 kcal/mol, activation energy 38.7 ± 2.0 kcal/mol
- [NH2+]=CCN[S-]: reaction energy 16.6 ± 2.0 kcal/mol, activation energy 40.8 ± 2.0 kcal/mol  ([1,3] hydrogen shift)
- NC/C=N\S: reaction energy -15.9 ± 2.0 kcal/mol, activation energy 53.2 ± 2.0 kcal/mol  ([1,3] hydrogen shift)